Calculated reactions, lowest barriers found (gas phase, no zero-point energy; reactants and products apart; closed-shell steps only; from a machine-learned potential)

reaction, reaction energy, barrier (kcal/mol)
NN1C=CO1.O=C1NN2N=C1O2 -> N#CC(=O)NN=O.N/N=C/C=O | -174.3 ± 2.2 | -4.4 ± 2.2
N=C1NCC(N)O1 -> N=CCNC(=N)O | +8.4 ± 0.5 | 45.4 ± 0.5
N=C1NCC(N)O1 -> NC1=NCC(N)O1 | -2.6 ± 0.5 | 52.5 ± 0.5
N=C1NCC(N)O1 -> N=C(O)N/C=C/N | +10.7 ± 0.5 | 62.8 ± 0.5
N=C1NCC(N)O1 -> N#CNCC(N)O | +14.2 ± 0.5 | 74.6 ± 0.5
N=C1NCC(N)O1 -> N.N=c1[nH]cco1 | +19.4 ± 0.5 | 76.5 ± 0.5
N=C1NCC(N)O1 -> N=C=NCC(N)O | +18.1 ± 0.5 | 79.5 ± 0.5
N=C1NCC(N)O1 -> N#COC(N)CN | +21.6 ± 0.5 | 85.5 ± 0.5
OC12NN1C=CC2=S -> Oc1[nH+]nccc1[S-] | -45.4 ± 0.6 | 18.8 ± 0.6
OC12NN1C=CC2=S -> N=C(O)/N=C\C=C=S | -24.6 ± 0.6 | 27.9 ± 2.1
OC12NN1C=CC2=S -> O[C@@]12N=C[C@@H](N1)C2=S | +1.2 ± 0.6 | 32.0 ± 2.1
OC12NN1C=CC2=S -> OC12N=CC=C1SN2 | +2.5 ± 0.6 | 33.8 ± 2.1
CC#COC(C)(CC)OCO -> C=C(CC)OCO.CC=C=O | -7.2 ± 0.5 | 30.3 ± 0.5
C/C(OC(C)O)=C(\N)O -> CC(=O)C(N)O.CC=O | +2.9 ± 0.6 | 37.6 ± 0.6
C/C(OC(C)O)=C(\N)O -> C/C(O)=C(\N)O.CC=O | +14.1 ± 0.6 | 49.9 ± 0.6
C/C(OC(C)O)=C(\N)O -> C=CO.CC(=O)C(N)O | +12.2 ± 0.6 | 51.4 ± 0.6
C/C(OC(C)O)=C(\N)O -> CC(=C=N)OC(C)O.O | +29.8 ± 0.6 | 69.1 ± 0.6
[BH3-]/[N+](C)=C/Cl -> BN(C)CCl | -29.9 ± 0.4 | 29.5 ± 0.3
[BH3-]/[N+](C)=C/Cl -> C[NH+]1[BH2-]C1Cl | -4.4 ± 0.4 | 61.3 ± 0.5
[BH3-]/[N+](C)=C/Cl -> B/[N+]([CH2-])=C/Cl.[H][H] | +52.7 ± 0.5 | 63.9 ± 0.5
[BH3-]/[N+](C)=C/Cl -> B.Cl.[C-]#[N+]C | +49.3 ± 0.3 | 64.9 ± 0.3
C=C([C@@H]1CN2C[C@H]12)[C@](C)([SiH3])Cl -> C=C([C@@H](C)[SiH2]Cl)[C@@H]1CN2C[C@H]12 | -39.7 ± 0.8 | 43.1 ± 0.8
C=C([C@@H]1CN2C[C@H]12)[C@](C)([SiH3])Cl -> C=C([C@@H]1CN=C1C)[C@](C)([SiH3])Cl | -22.1 ± 0.8 | 58.0 ± 2.1
C=C([C@@H]1CN2C[C@H]12)[C@](C)([SiH3])Cl -> C/C(=C\CN1C=C1)C(C)([SiH3])Cl | +36.8 ± 0.8 | 66.3 ± 0.8
C=C([C@@H]1CN2C[C@H]12)[C@](C)([SiH3])Cl -> C=C([C@@H]1C=N[C@@H]1C)[C@](C)([SiH3])Cl | -18.8 ± 0.8 | 67.4 ± 0.8
C=C(N)CSC.N/C(CO)=N\O -> CSC[C@@](C)(N)[C@](N)(CO)N=O | +5.2 ± 0.8 | 32.6 ± 0.9
C=C(N)CSC.N/C(CO)=N\O -> C=C(CSC)N/C(CO)=N\O.N | +5.3 ± 0.8 | 60.3 ± 0.9
CC1CN=C(C=C=S)C1 -> CC1CC2=CC(=S)N2C1 | +20.8 ± 0.6 | 29.5 ± 0.6
CC1CN=C(C=C=S)C1 -> CC1CNC(=C=C=S)C1 | +5.4 ± 0.6 | 52.0 ± 0.6
CC1CN=C(C=C=S)C1 -> C=N/C(C=C=S)=C\CC | +25.5 ± 0.6 | 93.1 ± 0.7
C[C@@H]1OC[C@H](N)N(C)N1C -> CNN(C)C(C)OCC=N | +12.7 ± 0.7 | 60.2 ± 0.7
C[C@@H]1OC[C@H](N)N(C)N1C -> C=CN(C)N(C)C(N)CO | +12.5 ± 0.7 | 71.1 ± 0.7
C[C@@H]1OC[C@H](N)N(C)N1C -> C=COCC(N)N(C)NC | +17.1 ± 0.7 | 72.5 ± 0.7
O=C[C@@H]1C[C@@H]1P.ONCC1CC1 -> O[C@H](ONCC1CC1)[C@@H]1C[C@@H]1P | -13.5 ± 0.8 | 38.5 ± 0.8
CC[C@@](O)(S)[C@@H](C)O -> CCC(=S)C(C)O.O | +11.0 ± 0.6 | 40.5 ± 0.6
CC[C@@](O)(S)[C@@H](C)O -> CCC(=O)C(C)O.S | +7.8 ± 0.6 | 44.8 ± 0.6
CC[C@@](O)(S)[C@@H](C)O -> CC.CC(O)C(=O)S | +6.8 ± 0.6 | 87.1 ± 0.6